Addition: 10 computed examples (gas phase, electronic energies; relative to separate molecules; closed-shell steps only; from a machine-learned potential)

barrier in kcal/mol
CNS.N=C=C(S)C=O → CN(S)C(=N)/C(S)=C\O: 6.1 ± 0.7
B/C(Br)=C/C.CSC(N)C=N → [BH2-]=C(Br)[C@@H](C)/[NH+]=C\[C@@H](N)SC: 15.5 ± 0.8
C=C=C=CSS.CB/C=N/OC → C#C/C(=C\SS)[BH-](C)/C=[NH+]/OC: 16.8 ± 0.8
CN=C=CN.NC1(N)C=CC1 → C=N/C(=C/N)C1CCC1(N)N: 20.3 ± 0.8
F/C=C1\CC1S.OCCC(=S)Br → OC/C=C(/Br)S[C@@H](F)[C@@H]1C[C@@H]1S: 22.8 ± 0.8
BC1CCOC1.S=C1CC(Br)=N1 → Br[C@@H]1CC(SB[C@@H]2CCOC2)=N1: 26.8 ± 0.8
C#CONCO.CC1=NCOB1 → CC1=NC=[O+][BH-]1/C=C/ONCO: 27.9 ± 0.8
C#CC(C)O.O/C(F)=C/S → CC(O)=C=CC(O)(F)CS: 39.8 ± 0.7
C=C=NSCBr.OC1=C(F)C1O → C#CN(SCBr)[C@@]1(O)[C@H](F)[C@@H]1O: 40.7 ± 0.8
C=C=C=NSS.C[C@@H]1[C@H]2N[C@@]12C → C[C@@H]1[C@H]2N[C@@]12CCC#CNSS: 60.3 ± 2.2